Lowest calculated barriers found (gas phase, no zero-point energy; reactants and products apart; machine-learned potential)

Reactions of CCC=C=C=S.O=C(O)C1=CN1

| product | reaction energy (kcal/mol) | barrier (kcal/mol) | kind |
|---|---|---|---|
| CC[C@H]1C#CS[C@H]2N[C@@]12C(=O)O | -50.7 ± 0.8 | 5.5 ± 0.8 | [4+2] cycloaddition |
| CCCC(=C=S)C1N=C1C(=O)O | -65.6 ± 0.8 | 7.8 ± 0.8 | addition |

Reactions of COC(Br)CO

| product | reaction energy (kcal/mol) | barrier (kcal/mol) | kind |
|---|---|---|---|
| Br.CO/C=C\O | 21.3 ± 0.4 | 40.3 ± 0.5 | loss of hydrogen bromide |
| COC(O)CBr | -2.7 ± 0.4 | 53.9 ± 0.5 |  |
| COCC(O)Br | 1.9 ± 0.4 | 59.1 ± 0.5 |  |
| CBr.O=CCO | 7.8 ± 0.4 | 73.2 ± 0.5 | loss of bromomethane |
| C=C(Br)OC.O | 15.8 ± 0.4 | 79.0 ± 0.4 | loss of water |
| BrC1COCO1.[H][H] | 25.3 ± 0.4 | 105.1 ± 0.4 | loss of hydrogen |
| C=O.COCBr | 23.6 ± 0.4 | 107.6 ± 0.4 | loss of formaldehyde |

Reactions of O=N[C@H]1OC(=O)[C@H](O)O[C@@H]1S

| product | reaction energy (kcal/mol) | barrier (kcal/mol) | kind |
|---|---|---|---|
| O=C(O/C=N/O)C(O)OC=S | -12.4 ± 0.8 | 39.3 ± 2.1 |  |
| O=NC(C=S)OC(=O)C(O)O | 4.9 ± 0.8 | 40.6 ± 0.8 |  |
| O=N[C@@H](O)[C@@H]1O[C@@H](O)C(=O)S1 | -5.3 ± 0.8 | 46.1 ± 0.8 |  |
| O=CC(=O)O[C@H](N=O)[C@H](O)S | 3.0 ± 0.8 | 50.7 ± 0.8 |  |
| O=N[C@H]1O[C@]2(O)S[C@H]1O[C@H]2O | 3.7 ± 0.8 | 55.1 ± 0.8 |  |
| O=NCOC(=O)C(O)OC=S | 2.3 ± 0.8 | 86.3 ± 0.8 |  |

Reactions of N=CC(Cl)CS.SC1=CCO1

| product | reaction energy (kcal/mol) | barrier (kcal/mol) | kind |
|---|---|---|---|
| N[C@H]([C@@H](Cl)CS)[C@H]1COC1=S | -46.0 ± 0.8 | 9.8 ± 0.8 | addition |